Substituent effects on [R]c1cc(C(F)F)n[nH]1 ([1,5] hydrogen shift), calculated (electronic energies, gas phase; closed-shell steps only; lowest routes found; ±0.7 kcal/mol)

R = trifluoromethyl: FC(F)c1cc(C(F)(F)F)[nH]n1 → FC(F)C1=CC(C(F)(F)F)N=N1

| R | barrier (kcal/mol) | reaction energy (kcal/mol) |
|---|---|---|
| trifluoromethyl | 58.2 | 28.9 |
| oxiranyl | 58.3 | 31.9 |
| H | 56.1 | 28.9 |
| methyl | 55.6 | 30.4 |
| acetoxy | 60.0 | 31.6 |
| chloromethyl | 56.7 | 29.7 |